Lowest calculated barriers found (gas phase, electronic energies; relative to separate molecules)

Reactions of S=C1CC12CO2.SN1CCNS1
1. OCC1(N2CCN(S)S2)CC1=S; ΔE -166 ± 4 kJ/mol, barrier 152 ± 9 kJ/mol